Easiest reactions found, calculated (electronic energies, gas phase; reactants and products apart; machine-learned potential)

product, barrier, reaction energy (kcal/mol)

Start: C[C@@H]1CN[C@@H](CO)C1=S
C[C@@H]1CN[C@@]2(CO)S[C@@H]12	33.0 ± 0.7	-4.0 ± 0.6
C=O.CC1CNC=C1S	37.4 ± 0.6	+23.3 ± 0.6  (loss of formaldehyde)
CC1=C([S-])C(CO)[NH2+]C1	50.5 ± 0.6	+21.8 ± 0.7  (hydrogen shift)
C/C(=C\[S-])C/[NH+]=C/CO	59.8 ± 0.6	+47.6 ± 0.6
C[C@@H]1C[NH2+][C@H]2[C@H](O)[C@@]12[S-]	71.1 ± 0.6	+44.9 ± 0.6
CC(=C=S)CNCCO	72.0 ± 0.6	+26.6 ± 0.6
C[C@@H]1CN[C@H]2CO[C@]12S	74.6 ± 0.7	+48.9 ± 0.6
CCCNC1COC1=S	95.5 ± 0.6	+16.5 ± 0.6


Start: C/N=N/C(NO)C1CC1
C/[NH+]=N/C(N[O-])C1CC1	21.1 ± 0.6	+20.0 ± 0.6  ([1,5] hydrogen shift)
C/N=N/C(=N)C1CC1.O	59.9 ± 0.6	-28.5 ± 0.6  (loss of water)
C=NNC(NO)C1CC1	66.4 ± 0.6	+0.5 ± 0.6  ([1,3] hydrogen shift)
C/N=N/C(O)NC1CC1	88.6 ± 0.6	-32.9 ± 0.6


Start: NC(=O)[SiH2]C1CC1=S
NC(=O)/[SiH]=C\CC=S	41.6 ± 0.6	+6.1 ± 0.6
N[SiH2]C1CC1=S.[C-]#[O+]	43.1 ± 0.6	-4.6 ± 0.6  (loss of carbon monoxide)
N=C(O)[SiH2]C1CC1=S	43.3 ± 0.6	+9.8 ± 0.6  ([1,3] hydrogen shift)
N/C(O)=[SiH]\C1CC1=S	49.2 ± 0.6	+30.1 ± 0.6  ([1,3] hydrogen shift)
NC1=[SiH][C@@H]2C[C@]2(S)O1	59.1 ± 0.6	+22.2 ± 0.6
NC(=O)[SiH2]CC=C=S	61.5 ± 2.1	-11.6 ± 0.6


Start: CC1(C)BC1
BCC(=C)C	11.6 ± 0.3	-13.8 ± 0.3
C=C(C)BC	30.1 ± 0.3	-25.5 ± 0.3


Start: CNC=C=CBr.CNCOC=O
C/N=C\C(=C\Br)C(O)OCNC	46.6 ± 0.8	-8.2 ± 0.8  (addition)
CNC#C[C@@H](Br)[C@H](O)OCNC	50.4 ± 0.9	+5.6 ± 0.8  (addition)
CNCO[C@@H](O)[C@H](C#CBr)NC	51.9 ± 0.8	+9.7 ± 0.8  (addition)
C/N=C\C(=C\Br)OCOCNC	64.0 ± 0.8	-1.9 ± 0.8  (addition)
C/N=C\C(=C/Br)OCOCNC	66.9 ± 0.9	+1.8 ± 0.8  (addition)


Start: C/C=C(/CC)N=N
C=C/C(CC)=N\N	29.1 ± 0.5	-3.0 ± 0.5  ([1,5] hydrogen shift)
CCC1=NNCC1	67.3 ± 0.6	-18.5 ± 0.5
CCC1(N=N)CC1	72.0 ± 2.1	+8.0 ± 0.5